Computed reactant, transition state and product (gas phase, no zero-point energy; ±0.6 kcal/mol)

O=C1CC(Cl)C(=O)S1 → Cl.O=C1C=CC(=O)S1 (loss of hydrogen chloride)

11
reactant, positions in Å
O 1.5 1.9 1.2
C 0.7 1.0 0.8
C 0.1 0.9 -0.5
C -0.3 -0.6 -0.7
Cl 1.0 -1.5 -1.3
C -0.7 -1.1 0.7
O -1.4 -2.1 0.9
S 0.2 -0.3 2.0
H -0.8 1.5 -0.5
H 0.7 1.2 -1.3
H -1.2 -0.7 -1.3

11
transition state, 61 kcal/mol above the reactant
O 1.1 2.2 1.2
C 0.6 1.2 0.9
C -0.0 0.9 -0.4
C -0.7 -0.3 -0.5
Cl 1.2 -1.4 -1.6
C -0.6 -1.1 0.8
O -1.2 -2.1 1.0
S 0.4 -0.3 2.0
H -0.2 1.7 -1.1
H 0.9 0.2 -1.0
H -1.4 -0.6 -1.3

11
product, 10 kcal/mol relative to the reactant
O 0.9 2.3 1.2
C 0.3 1.3 1.0
C -0.6 1.2 -0.2
C -1.2 -0.0 -0.4
Cl 1.9 -1.9 -1.4
C -0.8 -1.0 0.7
O -1.2 -2.1 0.8
S 0.3 -0.2 1.9
H -0.7 2.0 -0.9
H 2.8 -1.1 -1.5
H -1.8 -0.4 -1.2

Bond lengths, start to saddle to product (Å; atoms in order): C3–H10 1.09, 1.32, 4.32; C4–Cl5 1.78, 2.43, 3.68; Cl5–H10 2.78, 1.69, 1.28


O=C(O)C(C(=O)O)c1ccco1 → O=C=O.OC(O)=Cc1ccco1 (loss of carbon dioxide)

18
reactant, positions in Å
O -1.6 -1.8 1.2
C -1.5 -0.7 1.0
O -1.9 0.2 1.9
C -1.1 0.0 -0.3
C -1.2 -0.8 -1.6
O -1.3 -0.3 -2.7
O -1.2 -2.2 -1.5
C 0.3 0.5 -0.1
C 1.0 1.6 -0.3
C 2.4 1.4 -0.0
C 2.4 0.1 0.3
O 1.2 -0.5 0.2
H -2.1 -0.3 2.7
H -1.7 0.9 -0.5
H -1.2 -2.4 -0.5
H 0.5 2.6 -0.6
H 3.2 2.1 -0.1
H 3.3 -0.5 0.6

18
transition state, 29 kcal/mol above the reactant
O -2.4 -1.7 0.9
C -1.3 -0.9 1.0
O -0.7 -0.9 2.1
C -0.9 -0.1 -0.1
C -0.9 -1.4 -1.6
O 0.0 -1.2 -2.3
O -1.9 -2.1 -1.5
C 0.3 0.6 -0.1
C 0.6 1.9 -0.4
C 2.0 2.1 -0.2
C 2.5 0.9 0.2
O 1.4 -0.0 0.3
H -1.0 -1.6 2.6
H -1.7 0.4 -0.6
H -2.5 -1.9 -0.1
H -0.1 2.7 -0.8
H 2.6 2.9 -0.4
H 3.4 0.5 0.5

18
product, 10 kcal/mol relative to the reactant
O -2.3 -1.8 0.9
C -1.1 -1.1 1.0
O -0.3 -1.6 1.9
C -0.9 0.0 0.3
C -1.2 -1.7 -2.4
O -0.1 -1.6 -2.8
O -2.3 -1.7 -2.1
C 0.3 0.8 0.2
C 0.7 1.9 -0.5
C 2.0 2.2 -0.1
C 2.4 1.3 0.7
O 1.4 0.4 1.0
H -0.6 -2.4 2.2
H -1.7 0.4 -0.4
H -2.7 -1.6 0.1
H -0.0 2.5 -1.1
H 2.6 3.1 -0.5
H 3.4 1.1 1.2

Bond lengths, start to saddle to product (Å; atoms in order): C4–C5 1.54, 1.94, 3.20; O7–H15 0.98, 1.49, 2.23; O1–H15 1.78, 1.03, 0.96


C[C@@H]1C[C@@]1(C#CF)CN → C=CCC(=C=CF)CN

19
reactant, positions in Å
C 2.0 -1.3 -0.1
C 0.5 -1.2 -0.4
C 0.0 -0.2 -1.4
C -0.2 0.1 0.1
C 0.5 1.1 0.7
C 1.1 2.0 1.3
F 1.7 3.0 1.9
C -1.7 -0.1 0.6
N -2.5 1.0 0.4
H 2.6 -1.0 -1.0
H 2.3 -2.3 0.1
H 2.3 -0.7 0.7
H -0.0 -2.1 -0.3
H 0.8 0.4 -1.9
H -0.8 -0.5 -2.0
H -2.1 -1.0 0.0
H -1.6 -0.4 1.6
H -2.6 1.3 -0.6
H -2.2 1.8 0.9

19
transition state, 32 kcal/mol above the reactant
C 2.0 -1.1 -0.1
C 0.7 -1.1 -0.5
C 0.0 -0.1 -1.4
C -0.4 0.3 0.0
C 0.4 1.2 0.7
C 1.6 1.2 1.2
F 2.5 2.0 1.7
C -1.8 -0.1 0.5
N -2.8 0.8 0.2
H 2.7 -0.6 -0.7
H 2.4 -1.9 0.4
H 2.0 -0.1 0.9
H 0.1 -1.9 -0.2
H 0.7 0.6 -1.9
H -0.8 -0.4 -2.0
H -2.0 -1.1 0.0
H -1.7 -0.3 1.6
H -2.9 1.0 -0.8
H -2.6 1.7 0.6

19
product, -18 kcal/mol relative to the reactant
C 1.8 -2.0 -1.4
C 0.6 -1.5 -1.1
C 0.3 0.0 -1.0
C -0.2 0.4 0.4
C 0.6 1.1 1.2
C 1.3 1.8 2.0
F 1.3 3.2 2.0
C -1.6 -0.1 0.8
N -2.7 0.5 0.1
H 2.6 -1.3 -1.5
H 2.0 -3.0 -1.5
H 2.0 1.4 2.7
H -0.3 -2.1 -1.0
H 1.2 0.6 -1.2
H -0.5 0.3 -1.7
H -1.6 -1.2 0.7
H -1.7 0.2 1.9
H -2.6 0.3 -0.9
H -2.6 1.5 0.1

Bond lengths, start to saddle to product (Å; atoms in order): C1–H12 1.09, 1.35, 5.27; C2–C4 1.52, 1.83, 2.50; C6–H12 3.03, 1.38, 1.08